[1,2] shift of a group, calculated barrier and reaction energy (electronic energies, gas phase; closed-shell steps only; from a machine-learned potential)

barrier, reaction energy in kcal/mol
COn1oo[pH]oc1=O>>CON1O[PH](=O)OC1=O  3 ± 1  -102 ± 1
CCP(C)C1(Cl)C=NC1=C=O>>CCP1(C)=C(Cl)C=NC1=C=O  34 ± 1  -16 ± 1
NN1C=C(O)C(=C=S)S1>>NN1C=C(O)C([S-])=C=[S+]1  41 ± 1  +8 ± 1
N#Cc1ccc(/C=C/OC[N+](=O)[O-])cc1>>N#Cc1ccc(/C=C/OCON=O)cc1  54 ± 1  -3 ± 1
CC(=C=C=O)C#N>>[C-]#[N+]C(C)=C=C=O  55 ± 1  +20 ± 1
N#CC1BN1>>N#C[BH-]1C=[NH+]1  56 ± 1  +3 ± 1
CCN1CCC(C)C(C)(C)O1>>CC[N+]1([O-])CCC(C)C1(C)C  60 ± 2  +19 ± 1
C=COCP(C)C>>C=COP(=C)(C)C  64 ± 1  -1 ± 1
O=[N+]([O-])/C=C\OCF>>O=NO/C=C\OCF  65 ± 1  -1 ± 1
N#CCCO/C=C/[N+](=O)[O-]>>N#CCCO/C=C/ON=O  68 ± 1  +5 ± 1
CCC(C)C(=O)N(C)OC>>CCC(C)C(=O)[N+](C)(C)[O-]  82 ± 1  +19 ± 1
CC(O)SCCNN>>C[CH-][S+](O)CCNN  84 ± 1  +45 ± 1